Easiest reactions found, calculated (gas phase, no zero-point energy; reactants and products apart)

From C#C[C@@H]1C[C@@H]1F.CC1CP(C)N1

| product | barrier (kcal/mol) | reaction energy (kcal/mol) | kind |
|---|---|---|---|
| CC1CP(C)[NH+]1/C=[C-]/C1CC1F | 38.3 ± 0.8 | 27.7 ± 0.8 | addition |


From C=C=NC=O.O=c1o[nH]cc(F)oo1

| product | barrier (kcal/mol) | reaction energy (kcal/mol) | kind |
|---|---|---|---|
| C#CN(C=O)C1(O)ONC=C(F)OO1 | 36.8 ± 1.0 | -3.3 ± 1.0 | addition |


From C#CCC1C[NH+]1[B-](F)(F)F

| product | barrier (kcal/mol) | reaction energy (kcal/mol) | kind |
|---|---|---|---|
| C#CCC1CN1B(F)F.F | 48.7 ± 0.7 | 41.1 ± 0.7 | loss of hydrogen fluoride |
| C#CCC(F)CNB(F)F | 55.0 ± 0.8 | 8.2 ± 0.7 |  |
| C#CCC(CF)NB(F)F | 59.2 ± 0.8 | 10.5 ± 0.7 |  |
| C#CC/C(C)=[NH+]\[B-](F)(F)F | 70.2 ± 2.1 | -16.2 ± 0.7 |  |
| C=C1CC12C[NH+]2[B-](F)(F)F | 87.6 ± 2.1 | 14.9 ± 0.7 |  |